COc1ccc(/C=C/CCl)cc1 with 6 partners: lowest computed barriers found (electronic energies, gas phase; relative to separate molecules; closed-shell steps only; from a machine-learned potential, ±4 kJ/mol)

phosphaethene: COC1=C[C@@H]2PC[C@H](CCl)C=C2C=C1, barrier 66 kJ/mol, ΔE -75 kJ/mol
hydrogen chloride: COC1=CC(Cl)/C(=C\CCCl)C=C1, barrier 110 kJ/mol, ΔE +45 kJ/mol
silane: COC1=CC([SiH3])/C(=C\CCCl)C=C1, barrier 175 kJ/mol, ΔE -5 kJ/mol
hydrazine: COC1=CC(NN)/C(=C\CCCl)C=C1, barrier 186 kJ/mol, ΔE +35 kJ/mol
hydroxylamine: COc1ccc(CC(CCl)NO)cc1, barrier 212 kJ/mol, ΔE -85 kJ/mol
water: COc1ccc(CC(O)CCl)cc1, barrier 256 kJ/mol, ΔE -52 kJ/mol